Isomers, calculated energies in eV (gas phase, no zero-point energy; best shapes found; machine-learned potential, ±0.03 eV)

| isomer | energy |
|---|---|
| C=C1C[C@@H](N)CNC[C@@H]1N | 0.00 |
| CN1C=C(CCN)C(N)C1 | 0.04 |
| C=NCC/C(=C\N)CCN | 0.37 |
| C=NCC(N)C(=C)CCN | 0.60 |

---

| isomer | energy |
|---|---|
| CC1(F)SCCCS1 | 0.00 |
| CC(=S)SCCCF | 0.38 |
| C=C(F)SCCCS | 0.98 |
| C=CCSC(C)(F)S | 1.03 |